Calculated reaction energies (electronic energies, gas phase; products apart; closed-shell steps only; ±0.6 kcal/mol)

product, reaction energy (kcal/mol)

From NCCC(Cl)N=O
[O-][NH+]1NCCC1Cl	16.4
NCC/C(Cl)=N\O	-16.3  ([1,3] hydrogen shift)
C=N.CC(Cl)N=O	20.8

---

From COc1ccc(CBC(C)=O)cc1
C=C(O)BCc1ccc(OC)cc1	5.2  ([1,3] hydrogen shift)

---

From C[BH2-]/[NH+]=C(/C)C1CO1
BNC(C)(C)C1CO1	-23.6  ([1,3] shift of a group)
BN=C(C)C1CO1.C	0.2  (loss of methane)
BN/C(C)=C\C.C=O	-17.1  (loss of formaldehyde)
CBNC1(C)CCO1	-39.5
CC[BH2-]/[NH+]=C(/C)C=O	-16.0

---

From NCC(N=O)C(N)=O
N=C=O.NC/C=N/O	1.8  (loss of isocyanic acid)
NC/C(=N/O)C(N)=O	-19.3  ([1,3] hydrogen shift)
NC(=O)C1CNN1O	16.6
NC/C(N=O)=C(/N)O	8.3  ([1,3] hydrogen shift)